[1,3] shift of a group: 15 computed examples (electronic energies, gas phase; closed-shell steps only)

barrier, reaction energy in kJ/mol
- BN/C(O)=C(/N)F → NC(F)=C=[NH+][BH2-]O: 217 ± 2, +108 ± 2
- C#CC1CCOC1=S → S=C1C=C=CCCO1: 294 ± 2, +61 ± 2
- CC(C)=C(O)C#CCl → CC(C)=C=C=C(O)Cl: 296 ± 2, +15 ± 2
- C/C=C(/CF)CS → C=C(CS)C(C)F: 254 ± 2, -7 ± 2
- C=C(OC)N(CC)CO → CCC(=O)N(CC)CO: 286 ± 3, -152 ± 3
- C=C(NCC)SC → CCNC(=S)CC: 298 ± 9, -86 ± 2
- C=CC(=C)S[SiH3] → C=CC(=S)C[SiH3]: 160 ± 2, +37 ± 2
- C/C([O-])=C\C(N)=O → CC(N)([O-])C=C=O: 221 ± 2, +182 ± 2
- C=C=C(SC)SCCF → C=C(C)C(=S)SCCF: 285 ± 3, -112 ± 3
- CO/C(Cl)=C1/CP1 → CC1(C(=O)Cl)CP1: 243 ± 9, -169 ± 2
- C=C(O)C(F)F → O/C(=C\F)CF: 309 ± 2, +37 ± 2
- CC/C(=N\C)C(C)S → C/C=C(/CC)N(C)S: 271 ± 9, +73 ± 2
- CSC(N)=C=CCCl → C=C/C(Cl)=C(/N)SC: 189 ± 2, -80 ± 2
- CC#COC1(C)OCC1=N → CC(=C=O)C1(C)OCC1=N: 178 ± 9, -141 ± 3
- CSC(C)N(C)CO → CC([S-])[N+](C)(C)CO: 291 ± 2, +66 ± 2